Loss of ammonia, calculated barrier and reaction energy (electronic energies, gas phase; products apart; closed-shell steps only; ±0.6 kcal/mol)

(barrier, reaction energy; kcal/mol)
C[C@H]1C(F)=C(O)N(C)[C@@H]1N>>Cc1cn(C)c(O)c1F.N  70.1  0.3
CC(N)(CN)OO>>C=C(CN)OO.N  74.7  24.1
CC(=O)C1(N)CCNC1>>CC(=O)C1=CNCC1.N  68.2  4.8
C/C(=C1\C[C@H]1CF)[C@H](C)N>>C/C=C(/C)C1=CC1CF.N  88.2  26.2
C[C@H]([C@H](N)O)[C@H](C)F>>C[C@H](F)[C@H](C)C=O.N  41.0  10.4
C=C(C)C(N)COC>>C=C(C)/C=C/OC.N  78.7  8.4